Loss of hydrogen fluoride, calculated (gas phase, electronic energies; products apart; closed-shell steps only; ±2 kJ/mol)

(reaction energy, barrier; kJ/mol)
C=C[C@@H]([SiH3])[C@H](F)[C@@H](C)O → C=C/C([SiH3])=C\C(C)O.F: 52, 241
CC(=O)OCC(F)C#N → CC(=O)O/C=C\C#N.F: 23, 292
C=N[C@@](C)(S)[C@@H](F)NC → C=NC(C)([S-])/C=[NH+]/C.F: 117, 109
CC(F)(C=S)CS → C/C(C=S)=C\S.F: 23, 249
C/C=C(/Br)C(F)=S → C=CC(Br)=C=S.F: 78, 246
C[C@@H](F)[C@H](O)CCS → C/C=C(/O)CCS.F: 50, 280
N#CC(Cl)CCF → C=CC(Cl)C#N.F: 61, 274
N#CC(CCCl)C(F)F → F.N#C/C(=C\F)CCCl: 78, 286
N#CC(F)CCl → F.N#C/C=C/Cl: 28, 284
CP(C)C(C#N)CC(F)F → CP(C)C(C#N)/C=C/F.F: 99, 294
CC(N)(F)CCl → CC(=N)CCl.F: 68, 180
CCC(C#N)C(F)F → CC/C(C#N)=C\F.F: 74, 283
C[C@@]1(N)C[C@H]1[C@@H](N)F → C[C@@]1(N)C[C@H]1C=N.F: 60, 190
N#CC(CF)CCN → C=C(C#N)CCN.F: 43, 266
CC(=O)OC(C#N)CC(F)(F)F → CC(=O)OC(C#N)C=C(F)F.F: 129, 316